Reactions found by calculation (gas phase, no zero-point energy; relative to separate molecules; ±4 kJ/mol)

Oc1ccc[cH:3][cH:4]1.c1c[cH:2][nH][cH:1]1 → OC1=CC=C[C@H:3]2[C@@H:2]3C=C[C@@H:1](N3)[C@@H:4]12 ([4+2] cycloaddition): formed C1–C4, C2–C3; barrier 179 kJ/mol, ΔE = +112 kJ/mol

Oc1c[cH:4]cc[cH:3]1.c1c[cH:1][cH:2][nH]1 → OC1=C[C@H:4]2C=C[C@@H:3]1[C@@H:2]1NC=C[C@@H:1]12 ([4+2] cycloaddition): formed C1–C4, C2–C3; barrier 203 kJ/mol, ΔE = +102 kJ/mol

Oc1c[cH:4]cc[cH:3]1.c1c[cH:1][nH:2]c1 → OC1=C[C@@H:4]([C@H:1]2C=CC=[N:2]2)C=C[CH2:3]1 (addition): broken N2–H5; formed C1–C4, H5–C3; barrier 243 kJ/mol, ΔE = +96 kJ/mol

Oc1c[cH:3]cc[cH:2]1.c1c[nH][cH:1]c1 → OC1=C[CH2:3]C=C[CH:2]1[c:1]1ccc[nH]1 (addition): broken C1–H4; formed C1–C2, H4–C3; barrier 255 kJ/mol, ΔE = +26 kJ/mol

O[c:2]1cc[cH:3]cc1.c1cc[nH:1]c1 → O[C@H:2]1C=C[C@H:3]([n:1]2cccc2)C=C1 (addition): broken N1–H4; formed N1–C3, H4–C2; barrier 312 kJ/mol, ΔE = +79 kJ/mol